Calculated reactions, lowest barriers found (gas phase, electronic energies; reactants and products apart; closed-shell steps only; machine-learned potential)

Reactant: CC1CC[SiH2]C(=O)C1
Product: C=CCC[SiH2]C(=C)O
Barrier: 58.6 ± 0.6 kcal/mol
Reaction energy: 25.9 ± 0.6 kcal/mol

Reactant: CC1CC[SiH2]C(=O)C1
Product: C=C(C)CC[SiH2]C=O
Barrier: 65.9 ± 0.6 kcal/mol
Reaction energy: 24.3 ± 0.6 kcal/mol

Reactant: CC1CC[SiH2]C(=O)C1
Product: C[C@@H]1CC[Si@H]2O[C@H]2C1
Barrier: 78.2 ± 2.1 kcal/mol
Reaction energy: -4.3 ± 0.6 kcal/mol

Reactant: CC1CC[SiH2]C(=O)C1
Product: CC(C)CC[SiH]=C=O
Barrier: 80.3 ± 0.6 kcal/mol
Reaction energy: 25.8 ± 0.6 kcal/mol

Reactant: CC1CC[SiH2]C(=O)C1
Product: C[C@@H]1C[C@@]2(O)[SiH2]C[C@@H]12
Barrier: 99.8 ± 0.6 kcal/mol
Reaction energy: 32.0 ± 0.6 kcal/mol

Reactant: CC1CC[SiH2]C(=O)C1
Product: C=CCC(=O)[SiH2]CC
Barrier: 105.0 ± 0.6 kcal/mol
Reaction energy: 20.5 ± 0.6 kcal/mol

Reactant: CC1CC[SiH2]C(=O)C1
Product: C[C@@H]1CC(=O)[Si@@H](C)C1
Barrier: 113.4 ± 2.1 kcal/mol
Reaction energy: -7.6 ± 0.6 kcal/mol

Reactant: CC1CC[SiH2]C(=O)C1
Product: C[C@@H]1CC(=O)[Si@H](C)C1
Barrier: 113.5 ± 2.1 kcal/mol
Reaction energy: -7.6 ± 0.6 kcal/mol

Reactant: O=CC1=[PH]=C1F.OC1=NCC1F
Product: O=C1[C@@H](F)CN1[C@@]1(F)P/C1=C/O
Barrier: -1.7 ± 0.8 kcal/mol
Reaction energy: -48.6 ± 0.8 kcal/mol

Reactant: O=CC1=[PH]=C1F.OC1=NCC1F
Product: O=C[C@@]1([C@@]2(O)N=C[C@@H]2F)P[C@H]1F
Barrier: 37.4 ± 0.9 kcal/mol
Reaction energy: -38.8 ± 0.8 kcal/mol

Reactant: C/C(=C/Cl)C(=N)O
Product: C/C(=C/Cl)C(N)=O
Barrier: 32.6 ± 0.5 kcal/mol
Reaction energy: -12.1 ± 0.5 kcal/mol

Reactant: C/C(=C/Cl)C(=N)O
Product: CC1=C(O)NC1Cl
Barrier: 63.7 ± 0.5 kcal/mol
Reaction energy: 22.7 ± 0.5 kcal/mol

Reactant: C/C(=C/Cl)C(=N)O
Product: C/C(C#N)=C/Cl.O
Barrier: 65.8 ± 0.5 kcal/mol
Reaction energy: 8.1 ± 0.5 kcal/mol

Reactant: C/C(=C/Cl)C(=N)O
Product: CC(=C=N)C(O)Cl
Barrier: 77.1 ± 0.5 kcal/mol
Reaction energy: 18.6 ± 0.5 kcal/mol

Reactant: C/C(=C/Cl)C(=N)O
Product: C/C=C/Cl.N=C=O
Barrier: 79.3 ± 0.6 kcal/mol
Reaction energy: 4.2 ± 0.5 kcal/mol

Reactant: CCC(N)(CC)OC
Product: CCC(=N)CC.CO
Barrier: 52.3 ± 0.6 kcal/mol
Reaction energy: 14.3 ± 0.6 kcal/mol

Reactant: CCC(N)(CC)OC
Product: CCC(=O)CC.CN
Barrier: 74.7 ± 0.6 kcal/mol
Reaction energy: 5.3 ± 0.6 kcal/mol

Reactant: CCC(N)(CC)OC
Product: C/C=C(\CC)OC.N
Barrier: 76.6 ± 0.6 kcal/mol
Reaction energy: 17.1 ± 0.6 kcal/mol

Reactant: CCC(N)(CC)OC
Product: C/C=C(/CC)OC.N
Barrier: 77.7 ± 0.6 kcal/mol
Reaction energy: 19.3 ± 0.6 kcal/mol

Reactant: CCC(N)(CC)OC
Product: CC.CCC(=N)OC
Barrier: 97.2 ± 0.6 kcal/mol
Reaction energy: 7.3 ± 0.6 kcal/mol

Reactant: C=C(Br)C(O)F.C[C@@]12B[C@@]1(F)S2
Product: CC12[BH-](F)C1(F)[S+]2C/C(Br)=C/O
Barrier: -0.9 ± 0.8 kcal/mol
Reaction energy: -42.9 ± 0.9 kcal/mol

Reactant: C=C(Br)C(O)F.C[C@@]12B[C@@]1(F)S2
Product: CC(Br)(C(O)F)[B-]12[S+]3C1(C)C32F
Barrier: 13.2 ± 0.9 kcal/mol
Reaction energy: -37.8 ± 0.8 kcal/mol

Reactant: O=C=C=CC1NS1
Product: O=C=C=C/C=[NH+]/[S-]
Barrier: 26.3 ± 2.1 kcal/mol
Reaction energy: -9.2 ± 0.5 kcal/mol

Reactant: O=C=C=CC1NS1
Product: N=C(S)C=C=C=O
Barrier: 49.0 ± 2.1 kcal/mol
Reaction energy: -22.4 ± 0.5 kcal/mol

Reactant: CC#CC(=O)OC#CN
Product: C=C=C=C=O.NC#CO
Barrier: 70.6 ± 0.6 kcal/mol
Reaction energy: 36.5 ± 0.6 kcal/mol

Reactant: CC#CC(=O)OC#CN
Product: CC#CC(=O)OC=C=N
Barrier: 77.3 ± 0.6 kcal/mol
Reaction energy: -18.8 ± 0.6 kcal/mol

Reactant: CO/C=C1\SCC1O
Product: CO/C=C(/C=O)SC
Barrier: 82.1 ± 0.6 kcal/mol
Reaction energy: -10.2 ± 0.6 kcal/mol